Calculated start, saddle point and product (gas phase, electronic energies; ±2 kJ/mol)

CC(CN(C)C)OC(=O)CS → C=CCN(C)C.O=C(O)CS

Reactant (Å):
C 0.83 1.61 2.83
C 0.93 0.63 1.69
O 1.97 0.35 1.16
O -0.28 0.14 1.40
C -0.53 -1.00 0.53
C 0.64 -1.92 0.26
C -1.26 -0.54 -0.73
S 1.09 0.76 4.41
N -0.44 -0.18 -1.87
C -1.27 -0.05 -3.05
C 0.29 1.06 -1.65
H 1.58 2.39 2.70
H -0.16 2.05 2.89
H -1.27 -1.54 1.12
H 0.23 -2.81 -0.22
H 1.12 -2.22 1.19
H 1.37 -1.48 -0.40
H -1.88 -1.38 -1.04
H -1.95 0.28 -0.45
H 2.35 0.40 4.17
H -1.80 -0.99 -3.23
H -0.65 0.17 -3.91
H -2.02 0.75 -2.95
H 1.00 0.95 -0.84
H 0.86 1.29 -2.55
H -0.38 1.90 -1.44

Transition state (Å), 174 kJ/mol above it:
C 1.12 1.97 2.73
C 0.93 0.93 1.65
O 1.98 0.40 1.16
O -0.24 0.64 1.30
C -0.44 -1.27 0.45
C 0.85 -1.78 0.25
C -1.33 -0.81 -0.65
S 1.17 1.20 4.37
N -0.66 -0.48 -1.89
C -1.63 -0.43 -2.97
C 0.05 0.78 -1.80
H 2.03 2.53 2.55
H 0.26 2.64 2.74
H -0.95 -1.47 1.38
H 1.14 -1.91 -0.78
H 1.18 -2.53 0.95
H 1.49 -0.75 0.63
H -1.98 -1.68 -0.84
H -1.98 -0.00 -0.28
H 2.33 0.56 4.18
H -2.12 -1.40 -3.08
H -1.12 -0.20 -3.90
H -2.40 0.33 -2.80
H 0.83 0.73 -1.05
H 0.50 1.00 -2.76
H -0.63 1.61 -1.53

Product (Å), at 28 kJ/mol:
C 0.89 2.45 3.03
C 0.47 1.41 2.04
O 1.48 0.57 1.76
O -0.63 1.32 1.55
C -0.27 -1.70 0.20
C 0.98 -2.10 -0.03
C -1.20 -1.10 -0.82
S 1.06 1.75 4.69
N -0.56 -0.77 -2.08
C -1.55 -0.67 -3.14
C 0.18 0.48 -1.98
H 1.82 2.92 2.72
H 0.10 3.20 3.10
H -0.70 -1.83 1.19
H 1.42 -2.00 -1.01
H 1.56 -2.56 0.76
H 1.14 -0.12 1.16
H -1.98 -1.83 -1.01
H -1.69 -0.22 -0.37
H 2.10 0.96 4.39
H -2.06 -1.62 -3.25
H -1.05 -0.44 -4.08
H -2.29 0.11 -2.94
H 0.93 0.41 -1.20
H 0.69 0.68 -2.92
H -0.48 1.33 -1.75

Bond lengths, start to saddle to product (Å; atoms in order): O4-C5 1.46, 2.09, 3.32; C6-H17 1.08, 1.28, 2.31; O3-H17 2.47, 1.36, 0.97


SC1=C=CCOC1 → S=C1C=CCOC1 ([1,3] hydrogen shift)

Reactant (Å):
S -0.32 -1.62 2.27
C -0.61 -0.71 0.81
C -0.93 0.58 0.67
C -0.43 1.43 -0.21
C 0.85 0.98 -0.89
O 1.09 -0.42 -0.75
C -0.06 -1.23 -0.50
H -0.54 -0.61 3.12
H -0.96 2.29 -0.62
H 0.74 1.22 -1.95
H 1.75 1.47 -0.51
H -0.80 -1.14 -1.29
H 0.32 -2.25 -0.44

Transition state (Å), 108 kJ/mol above it:
S -0.60 -1.64 2.26
C -0.45 -0.86 0.79
C -0.82 0.49 0.93
C -0.30 1.38 0.07
C 0.75 0.96 -0.93
O 1.17 -0.38 -0.81
C 0.12 -1.30 -0.52
H -1.09 -0.17 2.42
H -0.61 2.42 0.03
H 0.32 1.13 -1.93
H 1.65 1.56 -0.85
H -0.65 -1.31 -1.29
H 0.59 -2.28 -0.46

Product (Å), at -189 kJ/mol:
S -0.89 -2.07 1.98
C -0.37 -0.94 0.93
C -0.65 0.48 1.08
C -0.25 1.35 0.14
C 0.58 0.91 -1.02
O 1.24 -0.31 -0.77
C 0.35 -1.32 -0.34
H -1.22 0.79 1.95
H -0.52 2.39 0.20
H -0.04 0.82 -1.92
H 1.36 1.64 -1.23
H -0.41 -1.50 -1.12
H 0.92 -2.22 -0.19

Changing bonds at start, saddle and product (Å; atoms numbered as listed): S1-H8 1.34, 1.57, 2.88; C3-H8 2.74, 1.64, 1.08


CC(C)OC(=O)CCO → C=C(O)OC(C)C.C=O (loss of formaldehyde)

Reactant (Å):
C -1.37 -1.33 -0.81
C -0.15 -0.49 -0.54
O 0.65 -0.16 -1.39
O -0.06 -0.14 0.74
C 1.04 0.74 1.10
C 1.27 0.52 2.58
C 0.67 2.16 0.76
C -1.39 -1.86 -2.23
O -1.45 -0.82 -3.19
H -1.39 -2.15 -0.08
H -2.25 -0.72 -0.62
H 1.90 0.42 0.52
H 2.09 1.16 2.92
H 1.53 -0.51 2.78
H 0.38 0.78 3.14
H 1.49 2.83 1.03
H 0.48 2.27 -0.31
H -0.22 2.46 1.31
H -2.27 -2.47 -2.38
H -0.51 -2.49 -2.40
H -0.63 -0.33 -3.09

Transition state (Å), 208 kJ/mol above it:
C -1.99 -0.78 -0.71
C -0.86 -0.03 -0.48
O -0.26 0.64 -1.43
O -0.28 -0.06 0.71
C 1.01 0.59 0.89
C 1.55 0.02 2.18
C 0.83 2.09 0.95
C -1.02 -2.00 -2.19
O -0.57 -1.20 -3.05
H -2.39 -1.35 0.11
H -2.66 -0.45 -1.49
H 1.64 0.31 0.05
H 2.53 0.45 2.38
H 1.65 -1.06 2.12
H 0.89 0.27 3.01
H 1.79 2.56 1.15
H 0.45 2.48 0.01
H 0.14 2.35 1.75
H -1.96 -2.52 -2.36
H -0.33 -2.51 -1.50
H -0.34 0.06 -2.28

Product (Å), at 176 kJ/mol:
C -2.03 -0.26 -0.33
C -0.70 -0.20 -0.25
O 0.15 -0.12 -1.29
O -0.07 -0.28 0.94
C 1.10 0.54 1.11
C 1.69 0.13 2.44
C 0.71 2.01 1.08
C -1.18 -2.20 -3.21
O -1.15 -1.05 -3.58
H -2.62 -0.31 0.57
H -2.52 -0.27 -1.29
H 1.80 0.32 0.31
H 2.61 0.68 2.62
H 1.92 -0.93 2.44
H 0.99 0.33 3.24
H 1.59 2.63 1.23
H 0.27 2.27 0.12
H -0.01 2.22 1.87
H -1.56 -3.00 -3.87
H -0.85 -2.49 -2.21
H -0.35 -0.15 -2.12

Changing bonds at start, saddle and product (Å; atoms numbered as listed): C1-C8 1.52, 2.15, 3.57; O9-H21 0.96, 1.49, 1.89; O3-H21 2.13, 1.03, 0.97